Loss of water, calculated (electronic energies, gas phase; relative to separate molecules; products apart, ions in contact; closed-shell steps only; ±0.6 kcal/mol)

reaction energy in kcal/mol
CCC1CC1.OCOC(O)Cl | CCC1CC1.O.OCO[C]Cl | 56
CC[C@]1(SNC)C[C@@H]1O | CCC1(SNC)C=C1.O | 37
CC[C@H]([C@@H](N)S)[C@H](O)S | CC[C@@H](C=S)[C@@H](N)S.O | 11
C[C@H](O)[C@H](O)C#CN | CC(O)C=C=C=N.O | 15
CO[C@](F)(Cl)[C@H](C)O | C=CC(F)(Cl)OC.O | 18
CC(O)(O)/C(O)=C/N | CC(=O)/C(O)=C/N.O | -2
C=C(O)[Si](O)(CCl)NCC | C#C[Si](O)(CCl)NCC.O | 22
CC(O)(O)N1CC1(O)F | C/C(O)=N\CC(=O)F.O | -23
CC1(O)CC(C=O)=CN1 | C=C1CC(C=O)=CN1.O | 17
CC(O)C(C)(C)CCF | C=CC(C)(C)CCF.O | 14
C[C@H](C=S)[C@@H](O)CN | C/C(C=S)=C\CN.O | 10
OC1(C=S)C=COC1 | O.S=C=C1C=COC1 | 14
CC[C@H]1C(S)=NC[C@@H]1O | CCC1C=CN=C1S.O | 11
OCC(C=[OH+])c1ccc(F)cc1 | Fc1ccc(C2C=[O+]C2)cc1.O | 13
CCC(O)(CC)OCS | C/C=C(\CC)OCS.O | 19
O=C1OCNC1(O)Br | O.O=C1OCN=C1Br | 11
CC(C)C(C)(O)CO | C=C(CO)C(C)C.O | 17
N=C1CC(O)C1 | N=C1C=CC1.O | 16
CC(C)C(C)(O)CO | C/C(=C\O)C(C)C.O | 12
OCC1(O)CC=CP1O | O.OCc1cccp1O | 13
CC(=O)CC(C)(O)CNO | C=C(CNO)CC(C)=O.O | 21
CCN(O)CC(O)(O)C(C)=O | C/C=N/CC(O)(O)C(C)=O.O | -26
C=C(F)C(O)(Cl)OCCCO | C=CCOC(O)(Cl)C(=C)F.O | 14